Computed reactions, easiest found (gas phase, no zero-point energy; reactants and products apart; closed-shell steps only)

reaction, barrier, reaction energy (kJ/mol)
CC(F)C(=O)O.[O-]c1c[n+]#co1>>C[C@H](F)C(=O)O[C@@]1(O)[CH-][N+]#CO1,47 ± 4,-28 ± 4
CC(F)C(=O)O.[O-]c1c[n+]#co1>>C/C(F)=C(/O)OC1(O)[CH-][N+]#CO1,167 ± 4,77 ± 4
CC1=NCNS1.CCC1N[SiH2]1>>CCC1N[SiH2]NC/N=C(/C)S1,88 ± 3,-274 ± 3
CC1=NCNS1.CCC1N[SiH2]1>>CCC1N[SiH2]SNC/N=C\1C,133 ± 3,-200 ± 3
C=[N+](CC(F)(F)F)C(C)=O>>CC1=[N+](CC(F)(F)F)CO1,158 ± 3,17 ± 3
C=[N+](CC(F)(F)F)C(C)=O>>C=N/C(C)=[O+]\CC(F)(F)F,256 ± 3,42 ± 3
C=[N+](CC(F)(F)F)C(C)=O>>C=C(O)[N+](=C)CC(F)(F)F,318 ± 3,40 ± 3
C=[N+](CC(F)(F)F)C(C)=O>>C=[N+](C(C)=O)C(F)(F)CF,332 ± 3,67 ± 3
CC1=C=C(C)CC(=O)C1>>C=C(C)C#CC.C=C=O,245 ± 2,85 ± 2
CC1=C=C(C)CC(=O)C1>>C=C1CC2(O)CC(C)=C12,267 ± 9,140 ± 2
CC1=C=C(C)CC(=O)C1>>CC1=C=C(C)CC(O)=C1,285 ± 2,47 ± 2
CC1=C=C(C)CC(=O)C1>>CC1=CC(=O)CC(C)=C1,295 ± 2,-194 ± 2
CC1=C=C(C)CC(=O)C1>>C=C(C)C1=C(C)C1C=O,462 ± 2,35 ± 2
CCN(C)/N=C/N>>CC[NH+](C)/N=[C-]/N,201 ± 2,165 ± 2
CCN(C)/N=C/N>>CCN(C)NC=N,205 ± 2,19 ± 2
CCN(C)/N=C/N>>C/N=N/CN.C=C,264 ± 2,121 ± 2
N=C/C(Br)=C/S.NC1=NOS1>>N[C@]12NC=C(Br)[C@@H](S)N1OS2,106 ± 3,-55 ± 3
N=C/C(Br)=C/S.NC1=NOS1>>N=CC(Br)(C=[SH+])O/N=C(/N)[S-],116 ± 3,62 ± 9
N=C/C(Br)=C/S.NC1=NOS1>>N[C@]12SON1NC=C(Br)[C@@H]2S,143 ± 3,-15 ± 3
N=C/C(Br)=C/S.NC1=NOS1>>N=C[C@](Br)(C=S)N1OS[C@@H]1N,159 ± 3,2 ± 3
N=C/C(Br)=C/S.NC1=NOS1>>N=CC(Br)(CS)N1OSC1=N,173 ± 4,-47 ± 3
C=C(C=O)C(N)CC>>CCC1[NH2+]C/C1=C/[O-],241 ± 2,215 ± 2
C=C(C=O)C(N)CC>>CC[C@H]1N[C@]1(C)C=O,323 ± 2,32 ± 2
C=C(C=O)C(N)CC>>NC1CCC/C1=C\O,351 ± 3,-16 ± 2
C#CC(C)(OC)C(N)=O>>C=C=C(C)C(N)=O.C=O,196 ± 3,18 ± 3
C#CC(C)(OC)C(N)=O>>C#CC(C)(OC)C(=N)O,202 ± 3,53 ± 3
C#CC(C)(OC)C(N)=O>>C=C=C(C)OC.N=C=O,254 ± 3,48 ± 3
C#CC(C)(OC)C(N)=O>>C#C/C(C)=C(\N)O.C=O,267 ± 3,110 ± 3
C#CC(C)(OC)C(N)=O>>COC1=C=COC1(C)N,314 ± 3,143 ± 3
C#CC(C)(OC)C(N)=O>>C#CC(C)OC.N=C=O,385 ± 3,67 ± 3
C=C1COCC1CO>>C=O.CC1=CCOC1,180 ± 1,74 ± 2
C=C1COCC1CO>>C[C@]12COC[C@H]1CO2,285 ± 1,10 ± 1
C=C1COCC1CO>>C=C1COCC1=C.O,298 ± 1,47 ± 1
C=C1COCC1CO>>C=C(CO)C(=C)CO,332 ± 1,29 ± 1
C=C1COCC1CO>>C1OC[C@@H]2COC[C@@H]12,347 ± 1,16 ± 1
C=C1COCC1CO>>C=C(C)C(C=O)CO,347 ± 8,-18 ± 1
C=C1COCC1CO>>C=C1CCOC1.C=O,393 ± 1,87 ± 1
C=C1CCOCC1O>>C=C1C=COCC1.O,308 ± 1,20 ± 1
C=C1CCOCC1O>>C=CC(=C)C(O)CO,326 ± 2,44 ± 2
C=C1CCOCC1O>>C=C(O)C(=C)CCO,343 ± 2,21 ± 1
C=C1CCOCC1O>>C=C(CC=O)C(C)O,377 ± 9,-6 ± 1
C=C1CCOCC1O>>C=CCCOCC=O,383 ± 1,64 ± 1
C=C1CCOCC1O>>C=C1CCOC1(C)O,404 ± 2,-31 ± 1
C=C1CCOCC1O>>C=C(C=O)CCOC,420 ± 1,38 ± 1
N=C1CCOC1NO>>N=O.NC1=COCC1,185 ± 3,154 ± 2
N=C1CCOC1NO>>N=C(/C=N/O)CCO,228 ± 2,-14 ± 2
N=C1CCOC1NO>>N=C1CCOC1=N.O,252 ± 2,-143 ± 2
N=C1CCOC1NO>>C=CC(=N)C(O)NO,313 ± 2,19 ± 2
N=C1CCOC1NO>>NC1=C(NO)OCC1,347 ± 2,21 ± 2
CC1=C(C(C)(C)Br)CC1>>Br.C=C1CCC1=C(C)C,140 ± 3,89 ± 3
CC1=C(C(C)(C)Br)CC1>>C=C=C(CC)C(C)(C)Br,338 ± 9,32 ± 3